Easiest reactions found, calculated (gas phase, electronic energies; reactants and products apart; closed-shell steps only; machine-learned potential)

**C=COC(C)=O.FB(F)F**
* C=COB(F)F.CC(=O)F, barrier 109 ± 3 kJ/mol; energy change 39 ± 3 kJ/mol
* CC(=O)OC(F)CB(F)F, barrier 140 ± 3 kJ/mol; energy change 45 ± 3 kJ/mol
* C/C=[O+]/[B-](F)(F)F.C=C=O, barrier 156 ± 3 kJ/mol; energy change 65 ± 3 kJ/mol
* C=COC(=O)CB(F)F.F, barrier 259 ± 3 kJ/mol; energy change 132 ± 3 kJ/mol

---

**NC1=CC(N)C(=O)C1**
* NC1=CC(=[NH2+])C([O-])C1, barrier 168 ± 2 kJ/mol; energy change 106 ± 2 kJ/mol
* NC1=CC([NH3+])C([O-])=C1, barrier 207 ± 2 kJ/mol; energy change 119 ± 2 kJ/mol
* N.N=C1C=CC(=O)C1, barrier 305 ± 2 kJ/mol; energy change 35 ± 2 kJ/mol
* N/C=C/C(N)=C\C=O, barrier 313 ± 3 kJ/mol; energy change 41 ± 2 kJ/mol
* N=C1C[C@@]2(O)[C@H](N)[C@@H]12, barrier 319 ± 3 kJ/mol; energy change 171 ± 2 kJ/mol
* NC1=CC(N)C(O)=C1, barrier 321 ± 2 kJ/mol; energy change 40 ± 2 kJ/mol
* C=C(N)CC(=O)C=N, barrier 322 ± 9 kJ/mol; energy change 68 ± 2 kJ/mol
* CC(=O)C(N)C=C=N, barrier 452 ± 3 kJ/mol; energy change 100 ± 2 kJ/mol

---

**C=CCOC.CN(C)C**
* COCCCCN(C)C, barrier 366 ± 3 kJ/mol; energy change -108 ± 3 kJ/mol

---

**CC(=O)OC(CN)CC(N)=O**
* C[C@@]1(O)NC[C@@H](CC(N)=O)O1, barrier 191 ± 3 kJ/mol; energy change 29 ± 3 kJ/mol
* CC(=O)OC(CN)CC(=N)O, barrier 203 ± 3 kJ/mol; energy change 54 ± 3 kJ/mol
* CC(=O)O.NC/C=C/C(N)=O, barrier 206 ± 3 kJ/mol; energy change 75 ± 3 kJ/mol
* CC(=O)O.N/C=C\CC(N)=O, barrier 226 ± 3 kJ/mol; energy change 46 ± 3 kJ/mol
* CC(=O)O.N/C=C/CC(N)=O, barrier 267 ± 3 kJ/mol; energy change 55 ± 3 kJ/mol
* CC(=O)OC(C)CN.N=C=O, barrier 369 ± 3 kJ/mol; energy change 70 ± 3 kJ/mol
* C=N.CC(=O)OCCC(N)=O, barrier 460 ± 3 kJ/mol; energy change 109 ± 3 kJ/mol

---

**C=COC(C)=O.CNC**
* C=COC(C)(O)N(C)C, barrier 134 ± 3 kJ/mol; energy change 1 ± 3 kJ/mol
* CC(=O)OC(C)N(C)C, barrier 172 ± 3 kJ/mol; energy change -117 ± 3 kJ/mol
* C.C=COC(=O)N(C)C, barrier 316 ± 3 kJ/mol; energy change -38 ± 3 kJ/mol
* CNCC(C)OC(C)=O, barrier 367 ± 3 kJ/mol; energy change -121 ± 3 kJ/mol

---

**O=C=C=C=C1CCCC1=O**
* O=c1c#cc2c(o1)CCC2, barrier 94 ± 2 kJ/mol; energy change 72 ± 2 kJ/mol
* O=CC#CC1=CCCC1=O, barrier 244 ± 2 kJ/mol; energy change -20 ± 2 kJ/mol
* O=C1C=C1C1=CCCC1=O, barrier 296 ± 2 kJ/mol; energy change -1 ± 2 kJ/mol
* O=C=CC#CCCC=C=O, barrier 328 ± 2 kJ/mol; energy change 84 ± 2 kJ/mol